Calculated reactions and barriers (gas phase, no zero-point energy; reactants and products apart; closed-shell steps only; from a machine-learned potential)

C[C@H:1]1[O:2][C@@H:3](C)[C@:4]1(O)C#CCO → C/[CH:1]=[C:4](\O)C#CCO.C[CH:3]=[O:2] (retro-[2+2] cycloaddition): broken C1-O2, C3-C4; barrier 60.0 ± 0.5 kcal/mol; energy change 3.6 ± 0.4 kcal/mol

C[C@@H]1O[C@H:2]([CH3:1])[C@@:3]1(O)C#[C:4]CO → CC(O[CH:2]=[CH2:1])[C:3](O)=C=[CH:4]CO (rearrangement): broken C1-H5, C2-C3; formed C4-H5; barrier 64.9 ± 0.4 kcal/mol; energy change -1.2 ± 0.4 kcal/mol

C[C@H]1[C@](O)(C#CCO)[C@@H:2]([CH3:1])[O:3]1 → C[C@@H]([C@](O)(C#CCO)[CH:2]=[CH2:1])[OH:3] (rearrangement): broken C1-H4, C2-O3; formed O3-H4; barrier 65.3 ± 0.4 kcal/mol; energy change -4.6 ± 0.4 kcal/mol

C[C@H]1O[C@@H](C)[C@:1]1([OH:2])[C:3]#CCO → C[C@H]1O[C@@H](C)[C:1]1=[O:2].OCC#[CH:3] (fragmentation): broken C1-C3, O2-H4; formed C3-H4; barrier 80.6 ± 0.5 kcal/mol; energy change 14.2 ± 0.4 kcal/mol

---

CN1CNCC(C)([OH:3])[C:2]1=[CH2:1] → CN1CNC[C@@]2(C)[C@:2]1([CH3:1])[O:3]2 (rearrangement): broken O3-H4; formed C1-H4, C2-O3; barrier 43.1 ± 0.7 kcal/mol; energy change 7.9 ± 0.7 kcal/mol

CC1(O)CN[CH2:3][N:2](C)C1=[CH2:1] → CC1(O)CN[CH2:3][CH2:1]/C1=[N:2]\C ([1,3] shift of a group): broken N2-C3; formed C1-C3; barrier 56.2 ± 0.8 kcal/mol; energy change -8.2 ± 0.7 kcal/mol

CC1(O)C[NH:4][CH2:3][N:2](C)C1=[CH2:1] → CC(O)(C[N:4]=[CH2:3])/C([CH3:1])=[N:2]/C (rearrangement): broken N2-C3, N4-H5; formed C1-H5; barrier 60.9 ± 0.7 kcal/mol; energy change 7.5 ± 0.7 kcal/mol

C=C1C(C)(O)C[NH:3][CH2:2][N:1]1C → C=C(C(C)(O)C[N:3]=[CH2:2])[NH:1]C (rearrangement): broken N1-C2, N3-H4; formed N1-H4; barrier 65.3 ± 0.7 kcal/mol; energy change 11.4 ± 0.7 kcal/mol

C=C1N(C)CN[CH2:1][C:2]1(C)[OH:3] → C=C(N(C)CN[CH3:1])[C:2](C)=[O:3] (rearrangement): broken C1-C2, O3-H4; formed C1-H4; barrier 90.2 ± 0.7 kcal/mol; energy change 9.7 ± 0.7 kcal/mol

---

C[C@@H:1]1[O:2][C@H:3]1/C=C/N → C[C:1](=[O:2])[CH2:3]/C=C/N (rearrangement): broken C1-H4, O2-C3; formed C3-H4; barrier 43.8 ± 2.1 kcal/mol; energy change -23.0 ± 0.5 kcal/mol

C[C@@H:1]1[O:2][C@H:3]1/C=[CH:4]/N → C[C:1](=[O:2])/[CH:3]=C\[CH2:4]N (rearrangement): broken C1-H5, O2-C3; formed C4-H5; barrier 52.0 ± 0.5 kcal/mol; energy change -18.4 ± 0.5 kcal/mol

C[C@H:1]1O[C@@H:2]1/C=[CH:3]/N → C[C@H:1]1O[CH:2]=C[C@@H:3]1N ([1,3] shift of a group): broken C1-C2; formed C1-C3; barrier 57.9 ± 0.5 kcal/mol; energy change -17.7 ± 0.5 kcal/mol

N/C=C/[C@@H]1[C@@H:2]([CH3:1])[O:3]1 → N/C=C/C([CH:2]=[CH2:1])[OH:3] (rearrangement): broken C1-H4, C2-O3; formed O3-H4; barrier 63.2 ± 0.5 kcal/mol; energy change -5.9 ± 0.5 kcal/mol

C[C@@H:1]1[O:2][C@H:3]1/C=C/N → C[CH2:1][C:3](/C=C/N)=[O:2] (rearrangement): broken C1-O2, C3-H4; formed C1-H4; barrier 65.3 ± 2.1 kcal/mol; energy change -29.2 ± 0.5 kcal/mol

---

C/C(C(C)C)=[N:1]/[C:2](=O)[OH:3] → CC(C(C)C)=[NH:1].O=[C:2]=[O:3] (loss of carbon dioxide): broken N1-C2, O3-H4; formed N1-H4; barrier 33.5 ± 0.6 kcal/mol; energy change -4.7 ± 0.6 kcal/mol

C/C(=N/C(O)=[O:1])[CH:2](C)C → CC(N=C(O)[OH:1])=[C:2](C)C ([1,5] hydrogen shift): broken C2-H3; formed O1-H3; barrier 37.1 ± 0.6 kcal/mol; energy change 13.2 ± 0.6 kcal/mol

C/[C:1](=N/C(O)=[O:2])[CH:3](C)C → C[CH:1]1N=C(O)[O:2][C:3]1(C)C (rearrangement): broken C3-H4; formed C1-H4, O2-C3; barrier 60.0 ± 0.6 kcal/mol; energy change 3.3 ± 0.6 kcal/mol

C/[C:1](=N/C(O)=[O:2])[CH:3](C)[CH3:4] → C[CH:1](N=C(O)[OH:2])[C:3](C)=[CH2:4] (rearrangement): broken C3-H5, C4-H6; formed C1-H5, O2-H6; barrier 61.1 ± 0.6 kcal/mol; energy change 20.5 ± 0.6 kcal/mol

CC(C)/C([CH3:1])=[N:2]\C(=O)O → CC(C)C(=[CH2:1])[NH:2]C(=O)O ([1,3] hydrogen shift): broken C1-H3; formed N2-H3; barrier 67.5 ± 0.6 kcal/mol; energy change -2.3 ± 0.6 kcal/mol

---

CC(Cl)=[C:2]=[CH2:1].NC(Br)[CH2:4]C#[CH:3] → C/C(Cl)=[CH:2]\[CH2:1][CH:3]=C=[CH:4]C(N)Br (addition): broken C4-H5; formed C1-C3, C2-H5; barrier 32.3 ± 0.8 kcal/mol; energy change -37.4 ± 0.8 kcal/mol

---

C/N=C(\C)C[CH:1]([OH:2])[Cl:3] → C/N=C(\C)C[CH:1]=[O:2].[ClH:3] (loss of hydrogen chloride): broken C1-Cl3, O2-H4; formed Cl3-H4; barrier 37.2 ± 0.6 kcal/mol; energy change 16.0 ± 0.6 kcal/mol

C/N=C(\C)[CH2:1][CH:2](Cl)[OH:3] → CN=C(C)[CH3:1].Cl[CH:2]=[O:3] (fragmentation): broken C1-C2, O3-H4; formed C1-H4; barrier 94.5 ± 0.6 kcal/mol; energy change 16.3 ± 0.6 kcal/mol

C/N=[C:1](/C[CH:3](O)[Cl:4])[CH3:2] → C/N=[C:1](/C[CH:3](O)[CH3:2])[Cl:4] (rearrangement): broken C1-C2, C3-Cl4; formed C1-Cl4, C2-C3; barrier 97.7 ± 0.6 kcal/mol; energy change 1.8 ± 0.6 kcal/mol

C/N=[C:1](\C)[CH2:2][CH:3](Cl)[OH:4] → C/N=[C:1](\C)[CH:3](Cl)[CH2:2][OH:4] (rearrangement): broken C1-C2, C3-O4; formed C1-C3, C2-O4; barrier 117.5 ± 0.6 kcal/mol; energy change 5.2 ± 0.6 kcal/mol

---

CC[C:1]#C[S:2][N:3](C)[CH2:4]P → C/[N:3]=[CH:4]/P.CC[CH:1]=C=[S:2] (fragmentation): broken S2-N3, C4-H5; formed C1-H5; barrier 33.5 ± 0.7 kcal/mol; energy change -0.8 ± 0.6 kcal/mol

CC[C:1]#C[S:2][N:3](C)[CH2:4]P → C/[N:3]=[CH:4]\P.CC[CH:1]=C=[S:2] (fragmentation): broken S2-N3, C4-H5; formed C1-H5; barrier 34.5 ± 0.6 kcal/mol; energy change 0.1 ± 0.6 kcal/mol

CC[C:1]#C[S:2][N:3](CP)[CH3:4] → CC[CH:1]=C=[S:2].PC[N:3]=[CH2:4] (fragmentation): broken S2-N3, C4-H5; formed C1-H5; barrier 37.3 ± 0.6 kcal/mol; energy change 1.9 ± 0.6 kcal/mol

CC[C:1]#CSN(C)C[PH2:2] → CC[CH:1]1[C]SN(C)C[PH:2]1 (rearrangement): broken P2-H3; formed C1-P2, C1-H3; barrier 43.5 ± 2.1 kcal/mol; energy change 2.6 ± 0.6 kcal/mol

---

C[C@@:1]12CCC[C@H:2]1N=C[CH2:3][NH:4]2 → C[C:1](CCC/[CH:2]=N/C=[CH2:3])=[NH:4] (rearrangement): broken C1-C2, C3-N4; barrier 50.0 ± 0.7 kcal/mol; energy change 14.9 ± 0.7 kcal/mol

C[C@@]12CCC[C@H:1]1N=CC[NH:2]2 → CC12CCC[C:1]1=N[CH-]C[NH2+:2]2 (hydrogen shift): broken C1-H3; formed N2-H3; barrier 67.0 ± 0.7 kcal/mol; energy change 49.5 ± 0.7 kcal/mol

C1=N[C@@H]2CCC[C@@:2]2([CH3:1])[NH:3]C1 → C1=NC2CCC[C:2]2=[N:3]C1.[CH4:1] (loss of methane): broken C1-C2, N3-H4; formed C1-H4; barrier 81.3 ± 2.1 kcal/mol; energy change 5.2 ± 0.7 kcal/mol

C[C@:1]12[C@@H](CC[CH2:2]1)N=CC[NH:3]2 → C[C:1]1=[N:3]CC=NC1CC[CH3:2] (rearrangement): broken C1-C2, N3-H4; formed C2-H4; barrier 100.0 ± 0.7 kcal/mol; energy change 0.5 ± 0.7 kcal/mol

C[C@@:1]12CCC[C@H:2]1N=CC[NH:3]2 → C/[C:1]1=[N:3]\C/C=N\[CH2:2]CCC1 (rearrangement): broken C1-C2, N3-H4; formed C2-H4; barrier 104.8 ± 0.7 kcal/mol; energy change 19.1 ± 0.7 kcal/mol